Calculated barriers (gas phase, no zero-point energy; from a machine-learned potential, ±0.8 kcal/mol)

**CC(=O)OC(S)Cc1ccc(C)cc1**

| product | barrier (kcal/mol) |
|---|---|
| CC(=O)O.Cc1ccc(CC=S)cc1 | 49.3 |


**CC(=O)OC(CC=O)P(C)C**

| product | barrier (kcal/mol) |
|---|---|
| CC(=O)O.CP(C)/C=C/C=O | 39.1 |
| CC(=O)OC(/C=C/O)P(C)C | 65.7 |
| C=C(O)OC(CC=O)P(C)C | 74.0 |
| C=C=O.CP(C)C(O)CC=O | 75.1 |
| CC(=O)O[C@H]1C[C@H](O)CP1C | 77.8 |
| CP1C[C@](C)(O)O[C@H]1CC=O | 80.3 |


**C#CCC(OC(C)=O)Oc1ccccc1**

| product | barrier (kcal/mol) |
|---|---|
| C#C/C=C\Oc1ccccc1.CC(=O)O | 46.2 |
| CC(=O)O[C@H]1C=C=C[C@H]2CC=CC=C2O1 | 86.7 |
| C#CC[C@H]1OC(=C)O[C@H]2C=CC=C[C@@H]2O1 | 89.0 |